Isomers, calculated energies in kJ/mol (gas phase, electronic energies; best shapes found; from a machine-learned potential, ±0.9 kJ/mol)

CC(O)=[OH+] < OCC=[OH+] < C=C(O)[OH2+]
0, 121, 190